[4+2] cycloaddition, calculated (electronic energies, gas phase; relative to separate molecules)

(barrier, reaction energy; kJ/mol)
N=NC1=CCO1.S=CC1NS1 | C1OC2=NN[C@@H]([C@@H]3NS3)S[C@@H]12 | 17 ± 3 | -206 ± 3
C=NC#CBO.N=C1C=NCC1 | OBC1=C=NCNC12C=NCC2 | 26 ± 4 | -71 ± 4
C/C=C(\N)N=S.F/C=C/C1BC1 | C[C@@H]1C(N)=NS[C@H]([C@@H]2BC2)[C@H]1F | 55 ± 9 | -272 ± 9
C=C=CC1=CO1.C=CC(Br)C#N | C=C1C=C2O[C@@H]2[C@H]([C@@H](Br)C#N)C1 | 57 ± 4 | -339 ± 4
C#CC(Br)=C=C.C=C(O)C(C)=S | C#CC1(Br)CC(O)=C(C)SC1=C | 61 ± 4 | -198 ± 4
C=C1ONC1=C=S.O=C=C(O)S | O=C1CC2=C(NO2)C(=S)C1(O)S | 72 ± 4 | -275 ± 4
C#CC#CSC.FC1OC1=S | CSC1=C=C=C[C@@]2(O[C@@H]2F)S1 | 99 ± 3 | -64 ± 3
C#CC#CSC.FC1OC1=S | CSC1=C=C=C[C@@]2(O[C@H]2F)S1 | 106 ± 3 | -53 ± 3
CCC(O)C#N.FC1=CCN=N1 | CC[C@@H](O)C1=N[C@H]2CN1N=C2F | 123 ± 4 | -9 ± 4
C#CC#CSC.FC1OC1=S | CSC1=C=C=CS[C@@]12O[C@H]2F | 127 ± 3 | -38 ± 3
C=C/C=C(\C)S.CC#C/C=C/N | CC1=C(/C=C/N)CC=CC1(C)S | 140 ± 4 | -224 ± 4
C=C=c1[nH]nnc1=C.S=C=C1SC1S | C=C=C1NN2N=C1CS/C2=C1/SC1S | 146 ± 4 | 67 ± 4